Calculated start, saddle point and product (gas phase, no zero-point energy; from a machine-learned potential, ±0.6 kcal/mol)

CC(C)N1CC1P(C)C → CC(C)/N=C/CP(C)C

Reactant (Å):
C 1.859 0.053 -0.377
N 0.620 0.807 -0.272
C 0.551 -0.656 -0.295
C 0.378 1.407 1.040
C 1.076 2.753 1.097
C -1.120 1.541 1.251
P -0.216 -1.378 -1.781
C 0.027 -3.155 -1.374
C -1.977 -1.210 -1.288
H 2.371 0.119 -1.326
H 2.491 0.017 0.503
H 0.334 -1.133 0.661
H 0.792 0.757 1.826
H 0.677 3.412 0.326
H 0.927 3.221 2.070
H 2.147 2.643 0.929
H -1.608 0.568 1.209
H -1.331 1.990 2.221
H -1.548 2.174 0.474
H -0.514 -3.764 -2.097
H 1.084 -3.410 -1.445
H -0.331 -3.399 -0.372
H -2.163 -1.614 -0.291
H -2.606 -1.739 -2.005
H -2.252 -0.157 -1.306

Transition state (Å), 58.4 kcal/mol above it:
C 2.297 -0.883 -0.330
N 0.707 0.891 -0.071
C 0.930 -0.484 -0.005
C 0.155 1.489 1.135
C 0.488 2.972 1.121
C -1.352 1.281 1.270
P 0.100 -1.002 -1.693
C 0.250 -2.835 -1.545
C -1.677 -0.927 -1.221
H 2.500 -1.865 -0.731
H 3.017 -0.100 -0.527
H 0.437 -1.062 0.792
H 0.638 1.024 2.006
H 0.029 3.446 0.254
H 0.122 3.461 2.024
H 1.565 3.120 1.055
H -1.619 0.227 1.311
H -1.705 1.757 2.184
H -1.868 1.739 0.426
H -0.484 -3.270 -2.226
H 1.234 -3.178 -1.854
H 0.040 -3.198 -0.537
H -1.890 -1.438 -0.281
H -2.234 -1.422 -2.018
H -2.008 0.106 -1.161

Product (Å), at -17.6 kcal/mol:
C 1.526 -0.242 -1.478
N 0.356 0.961 0.260
C 1.037 -0.054 -0.085
C -0.091 1.025 1.646
C 0.579 2.213 2.316
C -1.606 1.164 1.661
P 0.522 -1.411 -2.521
C 0.304 -2.819 -1.357
C -1.134 -0.640 -2.368
H 2.546 -0.631 -1.471
H 1.529 0.716 -2.000
H 1.265 -0.850 0.634
H 0.191 0.107 2.180
H 0.329 3.130 1.784
H 0.246 2.307 3.350
H 1.663 2.099 2.309
H -2.079 0.302 1.190
H -1.974 1.245 2.682
H -1.900 2.056 1.109
H -0.297 -3.582 -1.849
H 1.274 -3.260 -1.125
H -0.190 -2.534 -0.428
H -1.407 -0.438 -1.332
H -1.870 -1.309 -2.812
H -1.151 0.298 -2.921

Changing bonds at start, saddle and product (Å; atoms numbered as listed): C1-N2 1.45, 2.40, 2.42; C3-P7 1.82, 1.95, 2.83; C1-P7 2.89, 2.59, 1.86


CC(=O)CC1CN1Cl → C=NC(Cl)CC(C)=O

Reactant (Å):
C 1.307 1.249 1.407
N 1.078 -0.209 1.429
C 0.121 0.686 0.727
Cl 2.151 -1.066 0.352
C -0.004 0.703 -0.770
C -0.561 -0.574 -1.393
C -1.375 -1.490 -0.520
O -0.365 -0.800 -2.564
H 1.222 1.715 2.378
H 2.111 1.601 0.778
H -0.817 0.707 1.269
H 0.942 0.919 -1.259
H -0.695 1.505 -1.042
H -2.199 -0.941 -0.063
H -1.761 -2.309 -1.116
H -0.754 -1.874 0.289

Transition state (Å), 41.7 kcal/mol above it:
C 1.543 1.387 1.666
N 0.971 0.198 1.408
C -0.090 0.636 0.685
Cl 2.002 -1.275 0.712
C -0.105 0.676 -0.795
C -0.544 -0.631 -1.489
C -1.327 -1.624 -0.681
O -0.278 -0.790 -2.654
H 1.986 1.554 2.640
H 1.690 2.123 0.884
H -0.990 0.801 1.262
H 0.886 0.915 -1.184
H -0.808 1.438 -1.137
H -2.175 -1.133 -0.200
H -1.674 -2.429 -1.321
H -0.686 -2.022 0.107

Product (Å), at -35.9 kcal/mol:
C 1.558 1.984 1.712
N 0.485 1.667 1.122
C 0.247 0.344 0.643
Cl 1.550 -0.880 0.982
C 0.007 0.388 -0.855
C -0.411 -0.934 -1.470
C -1.465 -1.735 -0.747
O 0.062 -1.300 -2.521
H 2.365 1.278 1.902
H 1.671 3.010 2.042
H -0.622 -0.043 1.171
H 0.900 0.742 -1.366
H -0.798 1.107 -1.027
H -2.294 -1.098 -0.438
H -1.823 -2.526 -1.398
H -1.031 -2.179 0.149

Changing bonds at start, saddle and product (Å; atoms numbered as listed): C1-C3 1.48, 2.05, 2.36; N2-Cl4 1.75, 1.93, 2.76; C3-Cl4 2.71, 2.83, 1.82


O=[N+]([O-])N1CC1 → C=[N+]=C.O=N[O-]

Reactant (Å):
C -0.241 0.315 -1.026
N -0.174 -0.737 -0.012
C 1.039 0.008 -0.334
N -0.766 -0.363 1.232
O -1.949 -0.098 1.201
O -0.052 -0.419 2.212
H -0.436 -0.046 -2.023
H -0.757 1.220 -0.740
H 1.800 -0.584 -0.818
H 1.384 0.706 0.414

Transition state (Å), 44.5 kcal/mol above it:
C -0.577 0.441 -1.095
N -0.121 -0.203 0.019
C 1.230 -0.127 -0.075
N -0.817 -0.346 1.252
O -2.008 -0.136 1.216
O -0.129 -0.673 2.193
H -1.253 -0.057 -1.773
H -0.275 1.464 -1.251
H 1.706 -0.761 -0.803
H 1.803 0.492 0.604

Product (Å), at 26.9 kcal/mol:
C -0.634 0.395 -1.257
N 0.167 0.114 -0.289
C 1.422 0.044 -0.007
N -0.910 -0.401 1.333
O -2.086 -0.138 1.277
O -0.278 -0.931 2.213
H -1.604 -0.078 -1.274
H -0.368 1.167 -1.964
H 2.121 -0.289 -0.759
H 1.728 0.215 1.014

Changing bonds at start, saddle and product (Å; atoms numbered as listed): C1-C3 1.49, 2.15, 2.43; N2-N4 1.43, 1.42, 2.02